Calculated reaction path (gas phase, no zero-point energy; ±3 kJ/mol)

CO[C@@H](C)[C@@]1(Cl)O[C@H]1Cl → COC(C)C(Cl)(Cl)C=O

Reactant (Å):
C 2.22 0.68 -0.22
O 1.00 0.83 -0.93
C -0.13 0.51 -0.17
C -1.35 0.93 -0.97
C -0.19 -0.97 0.17
Cl 0.04 -2.03 -1.21
O 0.46 -1.39 1.36
C -0.94 -1.50 1.30
Cl -1.86 -0.47 2.37
H 2.23 1.32 0.67
H 2.39 -0.35 0.08
H 3.01 0.99 -0.89
H -0.10 1.03 0.79
H -1.28 2.00 -1.19
H -2.26 0.74 -0.41
H -1.38 0.39 -1.91
H -1.34 -2.50 1.27

Transition state (Å), 156 kJ/mol above it:
C 2.17 0.57 -0.25
O 0.96 0.68 -0.98
C -0.20 0.50 -0.21
C -1.37 1.07 -1.00
C -0.43 -0.97 0.06
Cl -0.41 -2.00 -1.25
O 0.69 -1.15 1.88
C -0.39 -1.56 1.40
Cl -2.18 -0.60 1.95
H 2.17 1.23 0.62
H 2.35 -0.45 0.10
H 2.96 0.86 -0.94
H -0.12 0.97 0.77
H -1.18 2.13 -1.14
H -2.30 0.93 -0.46
H -1.43 0.59 -1.97
H -0.78 -2.57 1.56

Product (Å), at -62 kJ/mol:
C 1.96 0.97 -0.17
O 0.93 0.15 -0.69
C -0.28 0.27 0.01
C -1.22 1.23 -0.69
C -0.82 -1.15 0.16
Cl -1.07 -1.93 -1.41
O 0.97 -1.59 1.70
C 0.13 -2.04 0.97
Cl -2.34 -1.16 1.09
H 1.67 2.02 -0.18
H 2.20 0.67 0.86
H 2.83 0.84 -0.80
H -0.09 0.61 1.04
H -0.74 2.20 -0.77
H -2.16 1.35 -0.15
H -1.43 0.87 -1.70
H -0.05 -3.11 0.85

Bond lengths, start to saddle to product (Å; atoms in order): C5-O7 1.42, 2.15, 2.40; C8-Cl9 1.75, 2.10, 2.62; C5-Cl9 2.81, 2.60, 1.78